Calculated reactions, lowest barriers found (electronic energies, gas phase; relative to separate molecules; products apart, ions in contact; closed-shell steps only)

# C[S+](O[N+](=O)[O-])c1ccccc1
- C=[S+]c1ccccc1.O=[N+]([O-])O: energy change -1 ± 1 kcal/mol   Ea = 45 ± 1 kcal/mol

---

# CN1O[SiH2]C1=O
- CN1O[SiH2]1.[C-]#[O+]: energy change 12 ± 1 kcal/mol   Ea = 31 ± 1 kcal/mol  (loss of carbon monoxide)
- C=NC(=O)[SiH2]O: energy change -42 ± 1 kcal/mol   Ea = 54 ± 1 kcal/mol
- CNO[SiH]=C=O: energy change 18 ± 1 kcal/mol   Ea = 68 ± 1 kcal/mol

---

# C/C=C(\C)BO.CP1OC1(O)S
- C[C@@H](BO)[C@@H](C)S[C@]1(O)OP1C: energy change -21 ± 1 kcal/mol   Ea = 41 ± 1 kcal/mol  (addition)
- C/C=C(\C)BOP(C)C(O)(O)S: energy change -28 ± 1 kcal/mol   Ea = 41 ± 1 kcal/mol

---

# CP(S)/N=C(/N)F
- CP([S-])NC(=[NH2+])F: energy change 6 ± 1 kcal/mol   Ea = 30 ± 1 kcal/mol  ([1,3] hydrogen shift)
- CP=S.F.N#CN: energy change 37 ± 1 kcal/mol   Ea = 36 ± 1 kcal/mol
- CP(S)N=C=N.F: energy change 14 ± 1 kcal/mol   Ea = 41 ± 1 kcal/mol  (loss of hydrogen fluoride)
- CP(S)NC(=N)F: energy change 0 ± 1 kcal/mol   Ea = 48 ± 1 kcal/mol  ([1,3] hydrogen shift)

---

# CC1=CC(=S)C(C)S[SiH2]1
- CC1=[SiH]SC(C)C(S)=C1: energy change 22 ± 1 kcal/mol   Ea = 51 ± 1 kcal/mol  ([1,5] hydrogen shift)
- CC1=C[C@@H]([S-])[C@H](C)[S+]=[SiH]1: energy change 51 ± 2 kcal/mol   Ea = 52 ± 2 kcal/mol  (hydrogen shift)
- C[C@@H]1C=C([S-])[C@H](C)[S+]=[SiH]1: energy change 41 ± 2 kcal/mol   Ea = 56 ± 2 kcal/mol  ([1,2] hydrogen shift)
- C/C=C1/C=C(C)[SiH2]SS1: energy change -3 ± 1 kcal/mol   Ea = 56 ± 2 kcal/mol  ([1,3] shift of a group)
- CC1=CC(S)=C(C)S[SiH2]1: energy change 1 ± 1 kcal/mol   Ea = 58 ± 1 kcal/mol  ([1,3] hydrogen shift)
- CC1=C=C(S)C(C)S[SiH2]1: energy change 28 ± 1 kcal/mol   Ea = 61 ± 1 kcal/mol  ([1,3] hydrogen shift)
- C=C1C=C(S)C(C)S[SiH2]1: energy change 6 ± 1 kcal/mol   Ea = 64 ± 1 kcal/mol  ([1,5] hydrogen shift)
- CC1=C[C@@]2(S)C[C@H]2S[SiH2]1: energy change 14 ± 1 kcal/mol   Ea = 68 ± 2 kcal/mol

---

# CSN1C(=C(C)C)C1(C)O
- C=C(O)C(NSC)=C(C)C: energy change -15 ± 1 kcal/mol   Ea = 42 ± 1 kcal/mol
- CSN(C=C(C)C)C(C)=O: energy change -36 ± 1 kcal/mol   Ea = 49 ± 1 kcal/mol